Calculated reactions, lowest barriers found (gas phase, electronic energies; products apart; closed-shell steps only)

product, barrier, reaction energy (kcal/mol)

Reactions of CNOC(=O)SC(=O)Br
C=N.O=C(O)SC(=O)Br	39.6 ± 0.6	-19.7 ± 0.6
CNOC(=O)C(=O)SBr	44.6 ± 0.7	3.0 ± 0.6
CNOC(=O)SBr.[C-]#[O+]	57.8 ± 0.6	7.1 ± 0.6  (loss of carbon monoxide)
CNSC(=O)Br.O=C=O	58.5 ± 2.1	-48.9 ± 0.6  (loss of carbon dioxide)
Reactions of C=C(O)[C@@](C)(F)[C@@H]([SiH3])C=O
C[C@@]1(F)C(=O)C[C@H](O)[C@@H]1[SiH3]	30.9 ± 0.7	-18.4 ± 0.7
C[C@]1(F)C([SiH3])=CO[C@@]1(C)O	49.6 ± 0.7	-16.6 ± 0.7
C[C@@]1(F)[C@@H](O)CC(=O)[C@@H]1[SiH3]	57.6 ± 0.7	-24.2 ± 0.7
CC(=O)[C@@](C)(F)[C@@H]([SiH3])C=O	59.5 ± 0.7	-11.6 ± 0.7  ([1,3] hydrogen shift)
Reactions of CC(=O)[C@@]1(NCl)C[C@@H]1S
CC(=O)C(=N)C[CH-][SH+]Cl	24.8 ± 0.6	-1.0 ± 0.6
CC(=O)C(=N)CC=S.Cl	29.5 ± 0.6	-17.5 ± 0.6  (loss of hydrogen chloride)
CC(=O)C(=N)C(S)CCl	44.5 ± 2.1	-35.5 ± 0.6
C=C(O)[C@@]1(NCl)C[C@@H]1S	71.9 ± 0.7	13.7 ± 0.6  ([1,3] hydrogen shift)
Reactions of O=C=C1C=C[C]S1
O=CC1=C=C[C]S1	63.1 ± 0.5	40.9 ± 0.5  ([1,3] hydrogen shift)
O=C1C#CC[C]S1	73.3 ± 0.6	42.4 ± 0.5
O=C=C1C=C=CS1	75.8 ± 0.5	17.8 ± 0.5  ([1,2] hydrogen shift)